Calculated barriers (electronic energies, gas phase; relative to separate molecules; closed-shell steps only; machine-learned potential)

Reactant: O=C1CCCC1
Product: OC1=CCCC1
Barrier: 317 ± 1 kJ/mol

Reactant: O=C1CCCC1
Product: C1C[C@H]2O[C@H]2C1
Barrier: 354 ± 8 kJ/mol

Reactant: O=C1CCCC1
Product: CCCC=C=O
Barrier: 366 ± 1 kJ/mol

Reactant: O=C1CCCC1
Product: C=CCCC=O
Barrier: 379 ± 1 kJ/mol

Reactant: O=C1CCCC1
Product: O[C@]12CC[C@H]1C2
Barrier: 414 ± 8 kJ/mol

Reactant: OCC1CC=NCC1
Product: C1C[C@H]2CO[C@H](C2)N1
Barrier: 208 ± 2 kJ/mol

Reactant: OCC1CC=NCC1
Product: C=C1CC=NCC1.O
Barrier: 308 ± 2 kJ/mol

Reactant: OCC1CC=NCC1
Product: [C-]#[N+]CCC(C)CO
Barrier: 366 ± 2 kJ/mol

Reactant: OCC1CC=NCC1
Product: O=CC1CC=NCC1.[H][H]
Barrier: 387 ± 2 kJ/mol

Reactant: OCC1CC=NCC1
Product: C1=NCCCC1.C=O
Barrier: 393 ± 2 kJ/mol

Reactant: OCC1CC=NCC1
Product: C=N/C=C\C(C)CO
Barrier: 449 ± 2 kJ/mol

Reactant: O=C1[C@H](Cl)CC[C@H]1[C@@H]1CO1
Product: O=C1/C(=C/CO)CCC1Cl
Barrier: 238 ± 3 kJ/mol

Reactant: O=C1[C@H](Cl)CC[C@H]1[C@@H]1CO1
Product: CC(=O)[C@@H]1CC[C@@H](Cl)C1=O
Barrier: 252 ± 9 kJ/mol

Reactant: O=C1[C@H](Cl)CC[C@H]1[C@@H]1CO1
Product: Cl.O=C1C=CC[C@H]1[C@@H]1CO1
Barrier: 256 ± 3 kJ/mol

Reactant: O=C1[C@H](Cl)CC[C@H]1[C@@H]1CO1
Product: O=C=C(Cl)CCCC1CO1
Barrier: 333 ± 3 kJ/mol

Reactant: O=C1[C@H](Cl)CC[C@H]1[C@@H]1CO1
Product: OC1=C([C@@H]2CO2)CC[C@H]1Cl
Barrier: 333 ± 3 kJ/mol

Reactant: O=C1[C@H](Cl)CC[C@H]1[C@@H]1CO1
Product: OC1=C(Cl)CC[C@H]1[C@@H]1CO1
Barrier: 346 ± 3 kJ/mol

Reactant: CC(F)OC(=O)C(C)(C)O
Product: C=CF.CC(C)(O)C(=O)O
Barrier: 225 ± 3 kJ/mol

Reactant: CC(F)OC(=O)C(C)(C)O
Product: CC(C)=O.CC(O)F.[C-]#[O+]
Barrier: 238 ± 3 kJ/mol

Reactant: CC(F)OC(=O)C(C)(C)O
Product: C=COC(=O)C(C)(C)O.F
Barrier: 244 ± 3 kJ/mol

Reactant: CC(F)OC(=O)C(C)(C)O
Product: C=C(C)C(=O)OC(C)F.O
Barrier: 306 ± 3 kJ/mol

Reactant: CC(F)OC(=O)C(C)(C)O
Product: C.CC(=O)C(=O)OC(C)F
Barrier: 401 ± 3 kJ/mol

Reactant: CC(=O)O[C@H]1CC[C@@H](c2ccc(F)cc2)C1=O
Product: CC(=O)O.O=C1C=CCC1c1ccc(F)cc1
Barrier: 221 ± 5 kJ/mol

Reactant: CBNC(S)N(C)O
Product: CBNC([S-])[NH+](C)O
Barrier: 136 ± 2 kJ/mol

Reactant: CBNC(S)N(C)O
Product: CBN.CN(O)C=S
Barrier: 227 ± 2 kJ/mol

Reactant: CBNC(S)N(C)O
Product: CBN/C(S)=N\C.O
Barrier: 276 ± 2 kJ/mol

Reactant: CBNC(S)N(C)O
Product: C=NC(S)NBC.O
Barrier: 282 ± 2 kJ/mol

Reactant: CBNC(S)N(C)O
Product: C[BH-]1NC(S)[NH+](C)O1
Barrier: 427 ± 2 kJ/mol

Reactant: O=C1[C@@H](C2CCC2)CC[C@H]1[SiH3]
Product: C=C(CC)[C@H]1CC[C@@H]([SiH3])C1=O
Barrier: 341 ± 9 kJ/mol

Reactant: CCO/C=C/PO
Product: CCOC/C=P/O
Barrier: 194 ± 2 kJ/mol

Reactant: CCO/C=C/PO
Product: C=C.O=CCPO
Barrier: 220 ± 2 kJ/mol

Reactant: CCO/C=C/PO
Product: C=COCC.O=P
Barrier: 240 ± 2 kJ/mol

Reactant: CCO/C=C/PO
Product: CCOC1CP1O
Barrier: 242 ± 2 kJ/mol

Reactant: CC1CCBO1.COC1CC1
Product: C.CC1CCB(OC2CC2)O1
Barrier: 256 ± 3 kJ/mol

Reactant: CC1CCBO1.COC1CC1
Product: C1CC1.COB1CCC(C)O1
Barrier: 264 ± 3 kJ/mol

Reactant: CC1CCBO1.COC1CC1
Product: COBOC(C)CCC1CC1
Barrier: 352 ± 3 kJ/mol

Reactant: C=C(C)C=S
Product: CC1=CSC1
Barrier: 143 ± 1 kJ/mol

Reactant: C=C(C)C=S
Product: C[C@]12C[C@H]1S2
Barrier: 240 ± 2 kJ/mol

Reactant: C=C(C)C=S
Product: C=C1CSC1
Barrier: 326 ± 9 kJ/mol

Reactant: C=C(C)C=S
Product: C=C=CSC
Barrier: 391 ± 2 kJ/mol

Reactant: CC(N)=C=CF.N/C=N/CN
Product: CC(=N)/C(=C/F)C(N)NCN
Barrier: 100 ± 3 kJ/mol

Reactant: CC(N)=C=CF.N/C=N/CN
Product: C/C(N)=C(\CF)N(C=N)CN
Barrier: 124 ± 3 kJ/mol

Reactant: CC(N)=C=CF.N/C=N/CN
Product: C/C(N)=C(\[CH-]F)[NH2+]C/N=C/N
Barrier: 151 ± 3 kJ/mol

Reactant: C=NC(N)(CC)CC(C)=O
Product: C=C(C)OC/N=C(\N)CC
Barrier: 170 ± 3 kJ/mol

Reactant: C=NC(N)(CC)CC(C)=O
Product: C=N[C@]1(CC)C[C@@](C)(O)N1
Barrier: 228 ± 3 kJ/mol

Reactant: C=NC(N)(CC)CC(C)=O
Product: C/N=C(\N)CC(C)=O.C=C
Barrier: 236 ± 3 kJ/mol

Reactant: C=NC(N)(CC)CC(C)=O
Product: C=NC(N)(CC)CC(=C)O
Barrier: 294 ± 3 kJ/mol

Reactant: C=NC(N)(CC)CC(C)=O
Product: C=NC(N)(/C=C(/C)O)CC
Barrier: 308 ± 3 kJ/mol

Reactant: C=NC(N)(CC)CC(C)=O
Product: C=N/C(=C/C)CC(C)=O.N
Barrier: 316 ± 3 kJ/mol

Reactant: C=NC(N)(CC)CC(C)=O
Product: C=NC(=N)CC(C)=O.CC
Barrier: 424 ± 3 kJ/mol